Calculated reactions (electronic energies, gas phase; relative to separate molecules; closed-shell steps only; ±0.03 eV)

# CC(C)(N)O/C(C=N)=C\N
1. C=C(C)N.N=CC(=O)CN; barrier 1.89 eV
2. CC1(C)NC(N)/C(=C/N)O1; barrier 2.29 eV
3. CC(C)(N)O.N=C=C=CN; barrier 3.92 eV
4. C.CC(=N)O/C(C=N)=C\N; barrier 4.42 eV  (loss of methane)

---

# C=CC/N=C/P.O=C(S)CCO
1. OCCC(=S)OCCC/N=C/P; barrier 1.48 eV  (addition)
2. C=CC/N=C/POC(S)CCO; barrier 2.71 eV  (addition)

---

# CCN1C(=O)OC(F)C1(C)C
1. CCN(C(=O)F)C(C)(C)C=O; barrier 2.68 eV
2. CCN(C=O)C(C)(C)C(=O)F; barrier 3.39 eV
3. C=C.CC1(C)NC(=O)OC1F; barrier 3.61 eV  (loss of ethylene)
4. C=C(C)C(F)OC(=O)NCC; barrier 3.65 eV
5. CC[NH+]1C(=O)O[C-](F)C1(C)C; barrier 3.72 eV  (hydrogen shift)
6. CC/N=C(\C)C(F)OC(C)=O; barrier 4.56 eV

---

# OB(O)OCC1CCC1
1. O=CC1CCC1.OBO; barrier 3.32 eV
2. OB(O)OC1CCCC1; barrier 3.71 eV

---

# CC/N=C/C(C)(C)O
1. CCNC1OC1(C)C; barrier 1.95 eV
2. C=C(C)/C=N/CC.O; barrier 3.08 eV  (loss of water)
3. C=C.CC(C)(O)C=N; barrier 3.20 eV  (loss of ethylene)
4. CCN=C=C(C)C.O; barrier 3.58 eV  (loss of water)
5. C/C=N\C=C(C)C.O; barrier 4.07 eV  (loss of water)
6. C.CC/N=C/C(C)=O; barrier 4.16 eV  (loss of methane)

---

# C=NSN.O=C1CNN1F
1. C=NSNC1(O)CNN1F; barrier 1.66 eV  (addition)
2. NSNCN1CC(=O)N1F; barrier 1.77 eV  (addition)